Calculated reaction path (gas phase, electronic energies; ±0.6 kcal/mol)

CO[C@@]1(/C=N/O)C[C@@H]1C → C=CC/C(=C\NO)OC

20
reactant, positions in Å
C -1.900 0.239 -1.648
O -1.789 -0.479 -0.433
C -0.538 -0.342 0.180
C -0.367 0.952 0.877
N 0.363 1.050 1.917
O 0.394 2.380 2.366
C 0.018 -1.599 0.763
C 0.630 -1.038 -0.493
C 2.021 -0.468 -0.484
H -1.110 -0.044 -2.346
H -1.859 1.319 -1.488
H -2.867 -0.017 -2.071
H -0.875 1.828 0.484
H 0.924 2.316 3.164
H -0.615 -2.469 0.676
H 0.577 -1.496 1.681
H 0.336 -1.549 -1.402
H 2.754 -1.265 -0.599
H 2.223 0.043 0.454
H 2.163 0.244 -1.298

20
transition state, 37 kcal/mol above the reactant
C -2.420 0.591 -1.109
O -1.917 -0.552 -0.442
C -0.768 -0.397 0.278
C -0.269 0.832 0.651
N 0.911 0.942 1.292
O 1.264 2.327 1.298
C -0.068 -1.687 0.507
C 0.886 -1.354 -0.586
C 2.125 -0.775 -0.269
H -1.647 1.040 -1.738
H -2.788 1.336 -0.403
H -3.243 0.243 -1.723
H -0.757 1.750 0.351
H 1.829 2.390 2.072
H -0.729 -2.529 0.330
H 0.418 -1.748 1.477
H 0.492 -1.355 -1.594
H 2.669 -1.241 0.550
H 1.744 0.251 0.453
H 2.751 -0.453 -1.093

20
product, 6 kcal/mol relative to the reactant
C -2.880 0.595 -0.497
O -1.993 -0.499 -0.386
C -0.749 -0.221 0.106
C -0.364 0.984 0.550
N 0.885 1.205 1.176
O 1.497 2.359 0.552
C 0.113 -1.454 0.116
C 1.311 -1.329 -0.781
C 2.565 -1.545 -0.389
H -2.468 1.366 -1.152
H -3.090 1.030 0.482
H -3.795 0.200 -0.926
H -1.005 1.849 0.536
H 1.723 2.901 1.312
H -0.519 -2.274 -0.227
H 0.435 -1.698 1.130
H 1.110 -1.033 -1.805
H 2.792 -1.836 0.630
H 1.519 0.449 0.944
H 3.395 -1.443 -1.072

Bond lengths, start to saddle to product (Å; atoms in order): C3–C8 1.52, 2.10, 2.50; C9–H19 1.09, 1.31, 2.62; N5–H19 2.57, 1.37, 1.01


NCPCOC1(Cl)CC1 → Cl.NCPCOC1=CC1 (loss of hydrogen chloride)

20
reactant, positions in Å
N 3.619 0.123 0.759
C 2.169 -0.040 0.710
P 1.620 -1.665 -0.007
C -0.195 -1.382 -0.091
O -0.504 -0.171 -0.781
C -1.829 0.175 -0.708
Cl -2.906 -0.896 -1.626
C -2.145 1.620 -0.700
C -2.370 0.772 0.547
H 4.050 -0.664 1.226
H 4.000 0.149 -0.178
H 1.737 0.789 0.155
H 1.777 0.011 1.727
H 1.885 -1.361 -1.361
H -0.588 -1.339 0.931
H -0.668 -2.228 -0.595
H -3.012 1.947 -1.251
H -1.296 2.287 -0.696
H -3.386 0.542 0.825
H -1.669 0.897 1.358

20
transition state, 58 kcal/mol above the reactant
N 3.686 -0.105 0.742
C 2.235 -0.193 0.695
P 1.621 -1.779 -0.059
C -0.172 -1.411 -0.221
O -0.425 -0.134 -0.914
C -1.299 0.628 -0.415
Cl -4.078 -0.223 -1.564
C -2.102 1.731 -0.618
C -2.140 0.915 0.722
H 4.087 -0.897 1.227
H 4.080 -0.094 -0.190
H 1.852 0.670 0.154
H 1.846 -0.143 1.713
H 1.948 -1.484 -1.401
H -0.657 -1.364 0.753
H -0.671 -2.160 -0.832
H -3.003 1.234 -1.213
H -1.829 2.760 -0.786
H -3.054 0.341 0.838
H -1.635 1.273 1.613

20
product, 41 kcal/mol relative to the reactant
N 3.649 -0.158 0.764
C 2.195 -0.222 0.694
P 1.550 -1.786 -0.076
C -0.224 -1.329 -0.290
O -0.389 -0.062 -0.957
C -1.200 0.797 -0.361
Cl -4.035 -0.462 -1.814
C -1.812 1.938 -0.391
C -1.985 1.069 0.867
H 4.022 -0.973 1.233
H 4.047 -0.149 -0.167
H 1.828 0.647 0.151
H 1.792 -0.165 1.707
H 1.936 -1.495 -1.404
H -0.705 -1.291 0.687
H -0.725 -2.090 -0.889
H -3.234 0.490 -1.486
H -2.024 2.892 -0.828
H -2.931 0.558 1.029
H -1.466 1.353 1.780

Bond lengths, start to saddle to product (Å; atoms in order): C6–Cl7 1.77, 3.13, 3.43; C8–H17 1.08, 1.19, 2.31; Cl7–H17 2.87, 1.85, 1.29